Calculated start, saddle point and product (gas phase, no zero-point energy; machine-learned potential, ±0.7 kcal/mol)

C[C@@H]1NCOC[C@H]1Cl → CC1C=COCN1.Cl (loss of hydrogen chloride)

Start (Å)
C -1.215 -1.347 0.406
C 0.101 -0.677 0.780
N -0.120 0.666 1.318
C -0.433 1.627 0.298
O 0.535 1.710 -0.742
C 0.669 0.466 -1.390
C 1.057 -0.640 -0.420
Cl 2.731 -0.360 0.164
H -1.038 -2.378 0.107
H -1.881 -1.340 1.266
H -1.721 -0.843 -0.416
H 0.569 -1.265 1.568
H 0.716 0.966 1.802
H -1.404 1.378 -0.141
H -0.481 2.617 0.739
H -0.277 0.186 -1.871
H 1.428 0.583 -2.158
H 1.078 -1.600 -0.934

Saddle point (Å), 58.7 kcal/mol above the start
C -1.278 -1.364 0.725
C 0.058 -0.609 0.721
N -0.094 0.762 1.188
C -0.624 1.622 0.179
O 0.188 1.729 -1.004
C 0.650 0.514 -1.462
C 0.596 -0.650 -0.670
Cl 3.088 -0.659 -0.018
H -1.133 -2.401 0.428
H -1.671 -1.338 1.738
H -2.009 -0.914 0.057
H 0.751 -1.123 1.378
H 0.804 1.106 1.509
H -1.606 1.254 -0.122
H -0.709 2.637 0.552
H 0.646 0.424 -2.542
H 1.806 0.349 -1.149
H 0.850 -1.593 -1.130

Product (Å), 9.4 kcal/mol from the start
C -1.376 -1.383 0.809
C -0.052 -0.673 0.559
N -0.094 0.707 1.062
C -0.610 1.614 0.094
O 0.145 1.671 -1.136
C 0.448 0.440 -1.606
C 0.348 -0.689 -0.891
Cl 3.448 0.175 0.465
H -1.341 -2.400 0.417
H -1.582 -1.419 1.876
H -2.193 -0.864 0.311
H 0.720 -1.187 1.135
H 0.830 1.000 1.353
H -1.625 1.319 -0.171
H -0.601 2.630 0.475
H 0.794 0.465 -2.630
H 2.480 -0.032 -0.363
H 0.578 -1.627 -1.379

Bond lengths, start to saddle to product (Å; atoms in order): C6–H17 1.09, 1.21, 2.43; C7–Cl8 1.79, 2.58, 3.49; Cl8–H17 2.83, 1.98, 1.29


C=CC1(N)CCON/C1=C/C → C=CC(N)(CC=O)C(=N)CC

Start (Å)
C -0.904 -2.724 0.750
C -0.935 -1.398 0.866
C 0.143 -0.452 0.357
N 1.232 -1.123 -0.337
C 0.761 0.307 1.566
C 0.017 1.610 1.816
O -1.374 1.421 1.582
N -1.625 1.199 0.185
C -0.520 0.610 -0.502
C -0.250 1.045 -1.741
C 0.693 0.533 -2.786
H -0.097 -3.251 0.258
H -1.703 -3.326 1.157
H -1.766 -0.923 1.369
H 1.728 -1.702 0.334
H 0.857 -1.756 -1.033
H 1.805 0.516 1.333
H 0.720 -0.335 2.448
H 0.393 2.406 1.168
H 0.094 1.936 2.852
H -1.814 2.119 -0.201
H -0.864 1.882 -2.068
H 1.174 1.375 -3.285
H 1.466 -0.102 -2.371
H 0.152 -0.020 -3.557

Saddle point (Å), 31.8 kcal/mol above the start
C -1.136 -2.881 0.847
C -1.099 -1.552 0.904
C -0.088 -0.685 0.189
N 0.868 -1.418 -0.635
C 0.700 0.145 1.267
C 0.084 1.537 1.401
O -1.212 1.530 1.690
N -2.009 0.689 -0.197
C -0.796 0.395 -0.623
C -0.064 1.344 -1.357
C 1.292 1.231 -1.970
H -0.449 -3.458 0.241
H -1.870 -3.434 1.413
H -1.804 -1.010 1.519
H 1.407 -2.036 -0.039
H 0.364 -2.017 -1.279
H 1.744 0.225 0.956
H 0.656 -0.377 2.223
H 0.242 2.011 0.340
H 0.642 2.256 2.014
H -2.321 1.567 -0.613
H -0.658 2.194 -1.683
H 1.697 2.225 -2.155
H 1.973 0.650 -1.360
H 1.218 0.720 -2.932

Product (Å), -42.3 kcal/mol from the start
C -1.244 -2.585 1.293
C -1.169 -1.271 1.101
C -0.094 -0.571 0.295
N 0.748 -1.463 -0.508
C 0.855 0.147 1.261
C 0.248 1.205 2.136
O -0.866 1.653 2.007
N -1.858 -0.021 -1.206
C -0.750 0.375 -0.719
C -0.031 1.622 -1.174
C 1.131 1.331 -2.124
H -0.553 -3.279 0.834
H -2.025 -3.008 1.906
H -1.898 -0.618 1.561
H 1.200 -2.142 0.093
H 0.150 -1.981 -1.142
H 1.678 0.613 0.710
H 1.322 -0.595 1.917
H 0.324 2.190 -0.315
H 0.914 1.590 2.929
H -2.190 0.639 -1.909
H -0.766 2.253 -1.677
H 1.592 2.262 -2.452
H 1.888 0.709 -1.651
H 0.778 0.794 -3.005

Bond lengths, start to saddle to product (Å; atoms in order): C6–H19 1.09, 1.17, 2.64; O7–N8 1.44, 2.21, 3.76; C10–H19 3.28, 1.85, 1.09